Calculated reactions, lowest barriers found (gas phase, electronic energies; products apart)

reaction, barrier, reaction energy (eV)
C=C1COCB/C1=C\Cl >> ClC1CC2=C1BCOC2  1.55 ± 0.03  0.28 ± 0.03
C=C1COCB/C1=C\Cl >> CC12COCB1/C2=C\Cl  2.16 ± 0.03  1.54 ± 0.03
C=C1COCB/C1=C\Cl >> C=C(C)/C(BC=O)=C/Cl  2.98 ± 0.03  0.23 ± 0.03
C=C=C(C)C1CC1 >> C=C/C=C(/C)C=C  2.36 ± 0.09  -1.03 ± 0.01
C=C=C(C)C1CC1 >> C=C1CCC=C1C  2.36 ± 0.09  -1.77 ± 0.01
C=C=C(C)C1CC1 >> C=C=C(C)CC=C  2.75 ± 0.09  -0.23 ± 0.01
C=C=C(C)C1CC1 >> C1=CC1.CC#CC  3.12 ± 0.01  2.14 ± 0.01
C=C=C(C)C1CC1 >> C#C/C(C)=C/CC  3.26 ± 0.01  -0.31 ± 0.01
C=C=C(C)C1CC1 >> CC1=C(C)[C@H]2C[C@@H]12  4.39 ± 0.01  0.10 ± 0.01
N#CC(O)CC(=O)O >> C=C(O)O.N#CC=O  2.11 ± 0.02  2.10 ± 0.02
N#CC(O)CC(=O)O >> N#C/C=C/C(=O)O.O  2.84 ± 0.02  0.51 ± 0.02
N#CC(O)CC(=O)O >> N#C/C=C\C(=O)O.O  2.97 ± 0.02  0.62 ± 0.02
N#CC(O)CC(=O)O >> N=C1OC(=O)CC1O  3.02 ± 0.03  0.05 ± 0.02
N#CC(O)CC(=O)O >> CC(O)C#N.O=C=O  3.45 ± 0.02  -0.20 ± 0.02
N#CC(O)CC(=O)O >> O=CCC(=O)O.[C-]#[NH+]  3.79 ± 0.02  1.51 ± 0.02
COC/C=C/C(=O)CS(C)(=O)=O >> COC/C=C/C(O)=C/S(C)(=O)=O  2.33 ± 0.04  0.06 ± 0.04
COC/C=C/C(=O)CS(C)(=O)=O >> C=S1(=O)CC(O)(/C=C/COC)O1  2.76 ± 0.04  2.47 ± 0.04
COC/C=C/C(=O)CS(C)(=O)=O >> COCC[C@H]1C(=O)[C@@H]1S(C)(=O)=O  3.40 ± 0.09  1.04 ± 0.04
COC/C=C/C(=O)CS(C)(=O)=O >> COCC1CC(=O)C=S(C)(=O)O1  4.21 ± 0.04  1.04 ± 0.04